Isomers, calculated energies in kJ/mol (electronic energies, gas phase; best shapes found)

| isomer | energy |
|---|---|
| O=C1CC(C(F)(F)F)C(=O)O1 | 0 |
| O=C1CC(C(F)(F)F)=C(O)O1 | 70 ± 3 |
| O=C1OC(O)=CC1C(F)(F)F | 84 ± 3 |
| O=C=C(CC(=O)O)C(F)(F)F | 99 ± 3 |
| O=C=CC(C(=O)O)C(F)(F)F | 100 ± 3 |
| O=C(F)OC(=O)CC=C(F)F | 128 ± 3 |

| isomer | energy |
|---|---|
| NOC(O)C1CC1 | 0 |
| NO/C=C/CCO | 9 ± 2 |
| CC[C@H]1O[C@@H]1ON | 28 ± 2 |

| isomer | energy |
|---|---|
| CCOC(C)=C=CBr | 0 |
| C#CC(C)(Br)OCC | 12 ± 2 |
| C/C=[O+]/[C-](C)/C=C\Br | 117 ± 9 |

| isomer | energy |
|---|---|
| CC(C)N(C)[C@H](C=S)[Si@@H](O)F | 0 |
| CC(CO)N(C)/C(=C/S)[SiH2]F | 192 ± 3 |
| C[C@H](CO)N(C)[C@H](C=S)[SiH2]F | 200 ± 3 |

| isomer | energy |
|---|---|
| CC[C@]1(C)CC[C@H](C)CO1 | 0 |
| C/C=C/CCC(C)(O)CC | 47 ± 2 |
| C/C=C/OC(C)(CC)CC | 81 ± 2 |

| isomer | energy |
|---|---|
| CCN(CC=O)/C(C)=N/C | 0 |
| CCN1CC(=O)C1(C)NC | 35 ± 3 |
| C=C(O)C(C)(/N=C\C)NC | 37 ± 3 |

| isomer | energy |
|---|---|
| CC(=O)C(O)C#N | 0 |
| CC(O)(C#N)C=O | 19 ± 2 |
| C=C(C#N)C(O)O | 27 ± 2 |
| C[C@]1(C#N)O[C@@H]1O | 82 ± 2 |

| isomer | energy |
|---|---|
| CC1(/C(Cl)=N/N)CCS1 | 0 |
| C=CC(C)(S)/C(Cl)=N/N | 30 ± 3 |
| CC1=C(Cl)N(N)SCC1 | 59 ± 3 |
| C/C(CC[S-])=C(\Cl)N=[NH2+] | 160 ± 3 |

| isomer | energy |
|---|---|
| CC/C(C)=C(/C)CC(C)=O | 0 |
| C=C(CC)C(C)(C)C(C)=O | 4 ± 2 |
| C=C(CC)[C@]1(C)C[C@]1(C)O | 87 ± 2 |

| isomer | energy |
|---|---|
| C/N=C/CS | 0 |
| CNC1CS1 | 8 ± 2 |
| CN/C=C/S | 11 ± 1 |
| CNCC=S | 36 ± 1 |